Lowest calculated barriers found (gas phase, electronic energies; reactants and products apart; closed-shell steps only; ±3 kJ/mol)

Reactions of C/C(=C/S)NO.CC(N)C=N

| product | reaction energy (kJ/mol) | barrier (kJ/mol) |
|---|---|---|
| C[C@@H](N)CN[C@@](C)(C=S)NO | -55 | 154 |


Reactions of CS[Si](C)(F)N(C)C

| product | reaction energy (kJ/mol) | barrier (kJ/mol) |
|---|---|---|
| C=S.CN(C)[SiH](C)F | +215 | 300 |
| [CH2-][Si](F)([SH+]C)N(C)C | +283 | 313 |
| CN(C)[Si]1(C)CS1.F | +262 | 322 |
| C=NC.CS[SiH](C)F | +182 | 329 |
| CSN(C)[Si](C)(C)F | +58 | 388 |


Reactions of C#CC1=C(N)[C@@H](N)[C@](C)(F)O1

| product | reaction energy (kJ/mol) | barrier (kJ/mol) |
|---|---|---|
| C=C=C1O[C@@](C)(F)[C@H](N)C1=N | -6 | 189 |


Reactions of CC1(C=S)CCC1(O)O

| product | reaction energy (kJ/mol) | barrier (kJ/mol) |
|---|---|---|
| C/C(=C/S)CC=C(O)O | -19 | 139 |
| CC1(C=S)CCC1=O.O | +31 | 189 |
| CC1=C(S)CCC1(O)O | -95 | 193 |
| CCC(C)(C=S)C(=O)O | -103 | 281 |